Isomers, calculated energies in kJ/mol (gas phase, no zero-point energy; best shapes found; from a machine-learned potential, ±3 kJ/mol)

C=NCOC(=N)C#CC  0
CC#CC1=NN(C)CO1  33
CC#CC1[N-][N+](C)=CO1  152
C=C=C=C=NN(C)CO  178